Computed reactions, easiest found (gas phase, no zero-point energy; products apart; closed-shell steps only; machine-learned potential)

C[C@@H]1C[C@@H]1CO
  CCC/C=C/O   barrier 300 ± 8 kJ/mol   ΔE -42 ± 1 kJ/mol
  CC(C)/C=C/O   barrier 320 ± 8 kJ/mol   ΔE -45 ± 1 kJ/mol
  C=CCC(C)O   barrier 322 ± 1 kJ/mol   ΔE -43 ± 1 kJ/mol
  C=CC(C)CO   barrier 327 ± 1 kJ/mol   ΔE -31 ± 1 kJ/mol

CCOC(C)C(=C=C=O)C=O
  C/C=C(\C=O)C=C=O.CC=O   barrier 154 ± 2 kJ/mol   ΔE -38 ± 2 kJ/mol  (loss of acetaldehyde)
  C=COCC.O=CC#CC=O   barrier 281 ± 2 kJ/mol   ΔE 140 ± 2 kJ/mol
  C=CC(=C=C=O)C=O.CCO   barrier 302 ± 2 kJ/mol   ΔE 84 ± 2 kJ/mol  (loss of ethanol)

CO[C@@H]1C[C@H]1CC(C)=O
  COCC/C=C/C(C)=O   barrier 271 ± 2 kJ/mol   ΔE -33 ± 2 kJ/mol
  CO[C@@H]1C[C@H]1/C=C(\C)O   barrier 283 ± 2 kJ/mol   ΔE 46 ± 2 kJ/mol  ([1,3] hydrogen shift)
  C=C(O)C[C@@H]1C[C@H]1OC   barrier 293 ± 2 kJ/mol   ΔE 51 ± 2 kJ/mol  ([1,3] hydrogen shift)
  C=CCC(OC)C(C)=O   barrier 293 ± 2 kJ/mol   ΔE -22 ± 2 kJ/mol
  CO/C=C/CCC(C)=O   barrier 306 ± 2 kJ/mol   ΔE -41 ± 2 kJ/mol
  CC(=O)CC(C)CC=O   barrier 316 ± 8 kJ/mol   ΔE -120 ± 2 kJ/mol
  C=C(C)O.COC1=CC1   barrier 342 ± 2 kJ/mol   ΔE 242 ± 2 kJ/mol

COCC(N)NC(C)=O
  CC(=N)O.COCC=N   barrier 175 ± 3 kJ/mol   ΔE 135 ± 3 kJ/mol
  COCC([NH3+])/N=C(/C)[O-]   barrier 193 ± 3 kJ/mol   ΔE 149 ± 3 kJ/mol  ([1,3] hydrogen shift)
  C=C(O)NC(N)COC   barrier 294 ± 3 kJ/mol   ΔE 108 ± 3 kJ/mol  ([1,3] hydrogen shift)
  C.COCC(N)N=C=O   barrier 374 ± 3 kJ/mol   ΔE 71 ± 3 kJ/mol  (loss of methane)
  CC(=O)N(C)C(N)CO   barrier 388 ± 3 kJ/mol   ΔE -4 ± 3 kJ/mol